Calculated reaction path (gas phase, electronic energies; ±1.8 kJ/mol)

CC1(N)C=CO1 → C/C(N)=C\C=O (ring opening)

Reactant (Å):
C -0.3 -1.1 0.9
C -0.0 0.2 0.2
N -0.2 1.3 1.0
C 1.1 0.2 -0.8
C 0.2 0.1 -1.8
O -0.9 0.2 -1.1
H -1.3 -1.0 1.4
H 0.4 -1.2 1.7
H -0.3 -1.9 0.2
H -0.0 2.2 0.4
H -1.1 1.4 1.4
H 2.2 0.1 -0.7
H 0.2 0.1 -2.9

Transition state (Å), 35 kJ/mol above it:
C -0.4 -1.0 0.9
C 0.1 0.2 0.3
N -0.1 1.3 1.0
C 1.0 0.2 -0.9
C 0.1 0.0 -1.9
O -1.1 -0.0 -1.4
H -1.4 -0.9 1.3
H 0.3 -1.3 1.7
H -0.4 -1.8 0.2
H 0.2 2.2 0.6
H -0.7 1.3 1.8
H 2.1 0.5 -0.8
H 0.3 -0.2 -2.9

Product (Å), at -108 kJ/mol:
C -0.8 -0.8 0.9
C 0.1 0.3 0.4
N 0.6 1.1 1.4
C 0.5 0.4 -0.9
C 0.1 -0.4 -2.0
O -0.7 -1.3 -2.0
H -1.7 -0.3 1.2
H -0.4 -1.3 1.7
H -1.0 -1.5 0.1
H 1.1 1.9 1.1
H 0.2 1.1 2.3
H 1.2 1.2 -1.1
H 0.6 -0.1 -3.0

Bond lengths, start to saddle to product (Å; atoms in order): C2–O6 1.54, 2.07, 3.01